[3+2] cycloaddition, calculated barrier and reaction energy (gas phase, no zero-point energy; relative to separate molecules)

(barrier, reaction energy; kcal/mol)
C=[N+]=[N-].O=C1C=C(CCO)C(=O)N1 | O=C1NC(=O)[C@@]2(CCO)CN=N[C@@H]12 | 11.5 ± 0.9 | -34.9 ± 0.9
C#[N+][O-].N=C=NCCN | N=c1oncn1CCN | 25.6 ± 0.6 | -58.5 ± 0.6
C=[N+]=[N-].O=C1C=C(Cl)C(=O)N1 | O=C1NC(=O)[C@@]2(Cl)N=NC[C@@H]12 | 8.2 ± 0.8 | -34.8 ± 0.8
C=CCC1=CC(=O)NC1=O.O=[O+][O-] | C=CC[C@@]12OOO[C@@H]1C(=O)NC2=O | 4.8 ± 1.0 | -51.0 ± 0.9
C=[O+][O-].CN(C)C1=CC(=O)NC1=O | CN(C)[C@@]12COO[C@@H]1C(=O)NC2=O | 5.0 ± 0.9 | -52.9 ± 0.9
C#[N+][O-].COCCN=C=N | COCC/N=c1\[nH]cno1 | 28.8 ± 0.7 | -53.3 ± 0.7
C=[O+][O-].CC(=O)NCN=C=N | CC(=O)NC/N=C1\NCOO1 | 6.7 ± 0.8 | -67.0 ± 0.8
N=C=NCc1ccc(N)cc1.O=[O+][O-] | N=C1OOON1Cc1ccc(N)cc1 | 20.6 ± 1.0 | -26.6 ± 1.0
CN=[N+]=[N-].N=C=NCCCl | Cn1nn[nH]/c1=N\CCCl | 25.6 ± 0.7 | -27.2 ± 0.7
C#[N+][O-].O=C1C=C(OC(F)(F)F)C(=O)N1 | O=C1C=C(OC(F)(F)F)C2(N1)OC=NO2 | 21.7 ± 1.1 | -24.9 ± 1.1
C#[N+][O-].N=C=NCc1ccco1 | c1coc(C/N=c2/[nH]cno2)c1 | 18.8 ± 0.8 | -52.4 ± 0.8
C#CC1=CC(=O)NC1=O.C#[N+][O-] | C#C[C@@]12C=NO[C@@H]1C(=O)NC2=O | 11.9 ± 0.8 | -37.0 ± 0.9
C#[N+][O-].O=C1C=C(OC(F)(F)F)C(=O)N1 | O=C1NC(=O)[C@@]2(OC(F)(F)F)ON=C[C@@H]12 | 11.2 ± 1.1 | -44.0 ± 1.1
CC(C)(C)C1=CC(=O)NC1=O.O=[O+][O-] | CC(C)(C)[C@@]12OOO[C@@H]1C(=O)NC2=O | 5.8 ± 1.0 | -50.3 ± 1.0
CN=[N+]=[N-].O=C1C=C(c2ccc(Cl)cc2)C(=O)N1 | CN1N=N[C@@]2(c3ccc(Cl)cc3)C(=O)NC(=O)[C@@H]12 | 16.8 ± 1.3 | -21.4 ± 1.3